Isomers, calculated energies in kcal/mol (electronic energies, gas phase; best shapes found; from a machine-learned potential, ±0.6 kcal/mol)

| isomer | energy |
|---|---|
| CC(C)CC(=O)C(N)=O | 0 |
| CC(C)CC(=O)C(=N)O | 13 |
| CC(C)CC(=O)N[C]O | 39 |
| CC(C)CC1(O)N=C1O | 50 |